Calculated relative energies of isomers, eV (gas phase, no zero-point energy; best shapes found; from a machine-learned potential, ±0.018 eV)

| isomer | energy |
|---|---|
| CSC1=CCCC1CO | 0.00 |
| CS[C@@H]1[C@@H]2CC[C@H]1OC2 | 0.02 |
| [CH2-]/[S+]=C1\CCCC1CO | 1.60 |

---

| isomer | energy |
|---|---|
| O=C/C=C\C(=O)C=O | 0.00 |
| [O-]/[O+]=C\c1ccco1 | 3.05 |
| C1=CC2OOC=C2O1 | 3.27 |
| O=C/C=C\C1=COO1 | 3.28 |
| O=Cc1ccc[o+]1[O-] | 4.46 |
| OO/C=C1\C=C=CO1 | 5.25 |